Hydrogen shift, calculated reaction energy and barrier (electronic energies, gas phase; closed-shell steps only; machine-learned potential)

(reaction energy, barrier; kcal/mol)
CC(C)=C1CC(=C=S)C=N1>>CC(C)=C1C=C(C#[S+])C[N-]1  +43.5 ± 2.2  91.4 ± 0.7
C[C@H](N)[C@@]1(C)OCCC1=O>>C[C@H](N)[C@@]1(C)[OH+]CC=C1[O-]  +53.0 ± 0.7  73.3 ± 0.7
CCC1(F)CNNC(=O)O1>>CCC1(F)[CH-]N[NH2+]C(=O)O1  +85.2 ± 0.7  85.7 ± 0.7
CC1(C)OCO[C@H]2NCC[C@H]21>>CC1(C)OCO[C@H]2[NH2+]C[CH-][C@H]21  +74.0 ± 0.8  82.5 ± 0.8
OC#CCC1COC1>>OC#CC[C-]1C[OH+]C1  +87.7 ± 0.4  89.9 ± 0.3
C/N=C(\F)C1=NSSC1C>>C/N=C(\F)C1=C(C)S[SH+][N-]1  +40.3 ± 0.7  54.9 ± 0.7